Easiest reactions found, calculated (gas phase, electronic energies; products apart; closed-shell steps only)

{
  "reactant": "COC(Cl)(CCC#N)OC",
  "reactions_kcal_mol": [
    {
      "product": "CCl.COC(=O)CCC#N",
      "reaction_energy": -9.9,
      "barrier": 59.3,
      "error": 0.7,
      "type": "loss of chloromethane"
    },
    {
      "product": "COC.N#CCCC(=O)Cl",
      "reaction_energy": 7.8,
      "barrier": 71.8,
      "error": 0.7
    },
    {
      "product": "COC(OC)C(Cl)CC#N",
      "reaction_energy": 6.5,
      "barrier": 72.9,
      "error": 0.7
    },
    {
      "product": "CO.CO/C(Cl)=C\\CC#N",
      "reaction_energy": 28.3,
      "barrier": 82.6,
      "error": 0.7,
      "type": "loss of methanol"
    },
    {
      "product": "C.C=CC#N.COC(=O)Cl",
      "reaction_energy": 13.8,
      "barrier": 93.3,
      "error": 0.7
    },
    {
      "product": "COCC(Cl)(CC#N)OC",
      "reaction_energy": 9.7,
      "barrier": 109.9,
      "error": 0.8
    },
    {
      "product": "COC(Cl)(OC)C1CC1=N",
      "reaction_energy": 40.3,
      "barrier": 112.3,
      "error": 0.7
    }
  ]
}

* * *

{
  "reactant": "COC(COC(F)(F)F)(OC)S(C)=O",
  "reactions_kcal_mol": [
    {
      "product": "COC(=COC(F)(F)F)OC.CSO",
      "reaction_energy": 17.9,
      "barrier": 40.5,
      "error": 1.0
    },
    {
      "product": "[CH2-][S+](O)C(COC(F)(F)F)(OC)OC",
      "reaction_energy": 29.6,
      "barrier": 52.3,
      "error": 1.0,
      "type": "[1,3] hydrogen shift"
    },
    {
      "product": "CO[C-](OC)[S+](C)OCOC(F)(F)F",
      "reaction_energy": 31.8,
      "barrier": 90.5,
      "error": 1.0,
      "type": "[1,3] shift of a group"
    }
  ]
}

* * *

{
  "reactant": "COC(C=O)(CC(C)C)OC",
  "reactions_kcal_mol": [
    {
      "product": "CC(C)CC(=O)C=O.COC",
      "reaction_energy": 8.2,
      "barrier": 74.2,
      "error": 0.4
    }
  ]
}

* * *

{
  "reactant": "COC(CSC)(OC)c1ccc(N)cc1",
  "reactions_kcal_mol": [
    {
      "product": "C=O.C[OH+][C-](CSC)c1ccc(N)cc1",
      "reaction_energy": 93.7,
      "barrier": 108.6,
      "error": 1.1,
      "type": "loss of formaldehyde"
    }
  ]
}

* * *

{
  "reactant": "COC(CS(C)=O)(OC)SC",
  "reactions_kcal_mol": [
    {
      "product": "COC([CH-][S+](C)O)(OC)SC",
      "reaction_energy": 25.7,
      "barrier": 48.0,
      "error": 0.8,
      "type": "[1,3] hydrogen shift"
    },
    {
      "product": "COC(=CS(C)=O)OC.CS",
      "reaction_energy": 20.5,
      "barrier": 50.4,
      "error": 0.8,
      "type": "loss of methanethiol"
    },
    {
      "product": "[CH2-][S+](O)CC(OC)(OC)SC",
      "reaction_energy": 29.8,
      "barrier": 52.2,
      "error": 0.8,
      "type": "[1,3] hydrogen shift"
    },
    {
      "product": "CO.CO/C(=C/S(C)=O)SC",
      "reaction_energy": 19.2,
      "barrier": 70.1,
      "error": 0.8,
      "type": "loss of methanol"
    },
    {
      "product": "CO[S+](C)CC([O-])(OC)SC",
      "reaction_energy": 31.2,
      "barrier": 74.3,
      "error": 0.8,
      "type": "[1,5] shift of a group"
    },
    {
      "product": "COC(=O)CS(C)=O.CSC",
      "reaction_energy": -15.1,
      "barrier": 74.6,
      "error": 0.8
    }
  ]
}

* * *

{
  "reactant": "COC(C)(CO)OC",
  "reactions_kcal_mol": [
    {
      "product": "C=C(CO)OC.CO",
      "reaction_energy": 23.0,
      "barrier": 67.4,
      "error": 0.3,
      "type": "loss of methanol"
    },
    {
      "product": "CO.CO/C(C)=C/O",
      "reaction_energy": 22.8,
      "barrier": 69.1,
      "error": 0.3,
      "type": "loss of methanol"
    },
    {
      "product": "CO.CO/C(C)=C\\O",
      "reaction_energy": 20.1,
      "barrier": 70.3,
      "error": 0.3,
      "type": "loss of methanol"
    },
    {
      "product": "CC(=O)CO.COC",
      "reaction_energy": 7.7,
      "barrier": 78.1,
      "error": 0.3
    },
    {
      "product": "C=O.COC(C)CO",
      "reaction_energy": 17.1,
      "barrier": 85.8,
      "error": 0.3,
      "type": "loss of formaldehyde"
    },
    {
      "product": "C.[CH2-]/[O+]=C(\\CO)OC",
      "reaction_energy": 74.3,
      "barrier": 93.3,
      "error": 0.3,
      "type": "loss of methane"
    }
  ]
}